Isomers, calculated energies in kcal/mol (gas phase, no zero-point energy; best shapes found; ±0.5 kcal/mol)

isomer,energy
C=C(SC)C(O)O,0.0
CS/C(=C\O)CO,3.6
CS[C@]1(C)O[C@H]1O,11.0

---

isomer,energy
C/C=C(/N)C=N,0.0
C/C=C(\N)C=N,0.4
CCC(N)=C=N,16.7
CC1=C(N)C1N,35.0
CC1C(N)=C1N,38.1

---

isomer,energy
FC1CCCCC1,0.0
FCC1CCCC1,8.9
C=CCCCCF,25.1

---

isomer,energy
C/C=C1/CC(F)(S)OC1(C)C,0.0
C/C=C1/C[C@](F)(S)C[C@]1(C)O,0.7
CC/C(=C/C(F)=S)C(C)(C)O,12.8
C/C=C(/CC(F)=S)C(C)(C)O,13.8